Addition, calculated reaction energy and barrier (gas phase, electronic energies; relative to separate molecules; closed-shell steps only; from a machine-learned potential)

reaction energy, barrier in kcal/mol
O.O=C=CC(=O)O>>O=C(O)C=C(O)O  -24 ± 1  1 ± 1
COC=C=O.N>>CO/C=C(/N)O  -25 ± 1  17 ± 1
C1=CCC=C1.O=C=CF>>O/C(=C\F)C1C=CC=C1  -32 ± 1  21 ± 1
C=C=O.C=CO>>CC(=O)CC=O  -35 ± 1  21 ± 1
C=CO.CN(C)/C=C/S>>CN(C)C(CS)CC=O  -26 ± 1  22 ± 1
CC(=O)N=S.CCC1(C)CC1>>C/C(O)=N/SCCC1(C)CC1  -39 ± 2  26 ± 2
C=P.CS(=O)C=C=O>>C=PO[S+](C)/C=C/[O-]  -21 ± 1  26 ± 1
C=CN(C)C.CSC=C=O>>CSC#COC(C)N(C)C  12 ± 1  28 ± 1
C#CC=C=O.[SiH4]>>O=CC=C=C[SiH3]  -36 ± 1  31 ± 1
C#[N+][O-].C=C=O>>CC(=O)C#[N+][O-]  -28 ± 1  39 ± 1
C=C(C)C=C=O.N>>C=C(C)CC(N)=O  -35 ± 1  39 ± 1
C=P.CSC=C=O>>CSC#COCP  16 ± 1  39 ± 1
CC(=O)/C=C/N(C)C.O>>CC(=O)CC(O)N(C)C  -7 ± 1  42 ± 1
Nc1ccccc1.O=C=CC=O>>NC1=CC=CC(C(=O)C=C=O)C1  2 ± 1  44 ± 1
C=P.CN(C)/C=C/C=O>>C=PC(O)/C=C/N(C)C  -7 ± 1  44 ± 1
CN(C)/C=C/Cl.FB(F)F>>C=[N+](C)C(CCl)[B-](F)(F)F  -3 ± 1  44 ± 1
O=C=CC(F)(F)F.P>>O=CC(P)C(F)(F)F  -22 ± 1  45 ± 1
C=C1CC1(C)F.C=C1NC1=O>>C=C1N=C1OC[C@H]1C[C@]1(C)F  -21 ± 1  48 ± 1
CC#C/C=C/N(C)C.P>>CC(P)=C=CCN(C)C  -16 ± 1  48 ± 2
N#CC=C=O.P>>N=C(P)C=C=O  -10 ± 1  50 ± 1
O=C=CCF.c1ccncc1>>O=C(/C=C/F)C1C=CC=NC1  4 ± 1  54 ± 1
CN(C)/C=C/CF.S>>CN(C)CC(S)CF  -16 ± 1  55 ± 1
CN(C)/C=C/B(O)O.P>>CN(C)CC(P)B(O)O  -18 ± 1  56 ± 1
CCO.O=C=Cc1ccncc1>>C[C@H](O)[C@H]1C=NCC=C1C=C=O  7 ± 1  70 ± 1
CC(C)C=C=O.c1ccncc1>>C[C@H](C=C=O)C[C@H]1C=CCN=C1  12 ± 1  78 ± 1